Loss of acetic acid, calculated (gas phase, no zero-point energy; products apart; closed-shell steps only; from a machine-learned potential, ±0.6 kcal/mol)

reaction energy in kcal/mol
CC(=O)ONC[SiH3]>>C=N[SiH3].CC(=O)O  -30.3
CC(=O)ONC[Si](C)(C)C>>C=N[Si](C)(C)C.CC(=O)O  -30.1
CC(=O)ONCP(C)C>>CC(=O)O.CP(C)C=N  -22.3
CC(=O)ONCC#N>>CC(=O)O.N#CC=N  -21.8
COCNOC(C)=O>>CC(=O)O.COC=N  -36.6
CC#CCNOC(C)=O>>CC#CC=N.CC(=O)O  -24.3
CC(=O)ONCC(F)(F)F>>CC(=O)O.N=CC(F)(F)F  -19.2
CC(=O)ONCCC#N>>CC(=O)O.N#CCC=N  -21.6
C=CCNOC(C)=O>>C=CC=N.CC(=O)O  -26.7
CC(=O)ONCCO>>CC(=O)O.N=CCO  -24.3
CC(=O)ONCCCO>>CC(=O)O.N=CCCO  -24.8
CC(=O)ONCC1CO1>>CC(=O)O.N=CC1CO1  -23.1
CC(=O)ONCc1ccc(F)cc1>>CC(=O)O.N=Cc1ccc(F)cc1  -26.3
C[C@@H](O)O[C@](P)(C=O)ON>>CC(=O)O.NO/C(P)=C/O  -1.3
CC(=O)ONCCCO>>CC(=O)O.OCC1CN1  -7.5